Partners for O=C=NCc1cccs1: lowest computed barriers found (electronic energies, gas phase; relative to separate molecules; ±0.9 kcal/mol)

boron trifluoride: FB(F)O/C(F)=N/Cc1cccs1, barrier 28.5 kcal/mol, ΔE 13.5 kcal/mol
water: O=C(O)NCc1cccs1, barrier 35.8 kcal/mol, ΔE -23.9 kcal/mol
pyrrole: O=C(NCc1cccs1)n1cccc1, barrier 41.0 kcal/mol, ΔE -21.0 kcal/mol
furan: O=C(/N=C\c1cccs1)C1CC=CO1, barrier 42.7 kcal/mol, ΔE 2.4 kcal/mol